Calculated barriers for different R in [R]NC(=O)NSC ([1,3] hydrogen shift) (electronic energies, gas phase; closed-shell steps only; lowest routes found; ±0.6 kcal/mol)

R = trimethylsilyl: CSNC(=O)N[Si](C)(C)C → CSN/C(O)=N\[Si](C)(C)C

| R | barrier relative to R = H (kcal/mol) | reaction energy (kcal/mol) |
|---|---|---|
| carboxy | -8.1 | 14.0 |
| methoxy | -5.3 | 9.1 |
| trimethylsilyl | -4.5 | 16.4 |
| 2-hydroxyethyl | -1.0 | 18.1 |
| H | 0.0 | 15.5 |
(R = H: 51.1 kcal/mol)